Hydrogen transfer between molecules, calculated (gas phase, electronic energies; relative to the pair in contact; products in contact)

(reaction energy, barrier; kJ/mol)
- C[O-].[N-]=[N+]=C[N+](=O)[O-] → C=O.N=[N+]=CN([O-])[O-]: -47 ± 3, 48 ± 2
- C=C[O-].CC#CC=[N+]=[N-] → C=CO.CC#C[C-]=[N+]=[N-]: -8 ± 3, 6 ± 3
- C=[N+]=[N-].[C-]#N → C#N.[CH-]=[N+]=[N-]: 50 ± 2, 53 ± 2
- C[Si](C)(C)C=[N+]=[N-].[CH2-]C#N → C=[Si-](C)(C)C=[N+]=[N-].CC#N: 62 ± 3, 90 ± 3
- C=[N+]=[N-].[CH2-]C#N → CC#N.[CH-]=[N+]=[N-]: -28 ± 2, 19 ± 2
- C=[NH2+].[N-]=[N+]=C[SiH3] → C=N.N#[N+]C[SiH3]: -21 ± 2, 9 ± 2